Computed reactions and their energies (gas phase, no zero-point energy; products apart; ±3 kJ/mol)

**C=CC(CN)S/C=C/SC**
  CSC(C=S)C/C=C\CN   energy change -6 kJ/mol  ([3,3] sigmatropic shift)
  C/C=C\CN.CSC=C=S   energy change 107 kJ/mol
  C=CC(=C)S/C=C/SC.N   energy change 49 kJ/mol  (loss of ammonia)
**C=CC(Br)S/C=C/S(C)=O**
  CS(=O)C(C=S)C/C=C\Br   energy change -15 kJ/mol  ([3,3] sigmatropic shift)
  CS(=O)C(C=S)C/C=C/Br   energy change -10 kJ/mol  ([3,3] sigmatropic shift)
  C/C=C\Br.CS(=O)C=C=S   energy change 89 kJ/mol
  CS(=O)C1C2CC1C(Br)S2   energy change -47 kJ/mol
  C=CC(Br)S/C=C/[S+]([CH2-])O   energy change 125 kJ/mol  ([1,3] hydrogen shift)
  C=CC(Br)S/C=[C-]/[S+](C)O   energy change 156 kJ/mol  ([1,3] hydrogen shift)
  C=CC(Br)S/C=C/OSC   energy change 6 kJ/mol  ([1,2] shift of a group)
  C=CC1(Br)SC1[CH-][S+](C)O   energy change 87 kJ/mol
  C=C=CBr.CS(=O)CC=S   energy change 147 kJ/mol
  CC1C(S(C)=O)=CSC1Br   energy change -98 kJ/mol
**C#CCC(C=C)S/C=C/S**
  C#CC/C=C/CC(S)C=S   energy change -9 kJ/mol  ([3,3] sigmatropic shift)
  C#CC[C@H]1CC[C@@H](C=S)S1   energy change -94 kJ/mol
  C#C[C@H]1[C@H](C)[C@H]1S/C=C/S   energy change 17 kJ/mol
**C=CCS/C=C\Br**
  C=CCC(Br)C=S   energy change -10 kJ/mol  ([3,3] sigmatropic shift)
  C=CC.S=C=CBr   energy change 112 kJ/mol  (loss of propene)
  C=C=C.S=CCBr   energy change 143 kJ/mol
**C#CCC(C=C)SC=C**
  C#CC/C=C/CCC=S   energy change -15 kJ/mol  ([3,3] sigmatropic shift)
  C#C/C=C\C=C.CC=S   energy change 54 kJ/mol
  C=C[C@H]1C=C=C[C@H](C)S1   energy change -7 kJ/mol
  C#CCC(C=C)[SH+]C=[CH-]   energy change 348 kJ/mol  ([1,3] hydrogen shift)
**C=CSC(Br)C=C**
  S=CCC/C=C/Br   energy change -12 kJ/mol  ([3,3] sigmatropic shift)
  C=C[CH-]/[S+]=C/CBr   energy change 96 kJ/mol  ([1,4] shift of a group)
  C/C=C/Br.C=C=S   energy change 82 kJ/mol
  Br.C=C=CSC=C   energy change 123 kJ/mol  (loss of hydrogen bromide)
  C=C[C-](Br)/[S+]=C\C   energy change 115 kJ/mol  ([1,4] hydrogen shift)
  BrC1CCC=CS1   energy change -108 kJ/mol
  C=C=CBr.CC=S   energy change 137 kJ/mol
  BrC1=CCCCS1   energy change -101 kJ/mol
**C=CCS/C=C/C#CC**
  C=CCC(C#CC)C=S   energy change 10 kJ/mol  ([3,3] sigmatropic shift)
  C=CC.CC#CC=C=S   energy change 100 kJ/mol  (loss of propene)
**C=CCS/C=C\C(=O)OC**
  COC1=C[C@H]2C[C@H](CS2)O1   energy change -14 kJ/mol
  C=CC.COC(=O)C=C=S   energy change 89 kJ/mol  (loss of propene)
  C=C=C.COC(=O)CC=S   energy change 153 kJ/mol
  C=CCO/C(=C\C=S)OC   energy change 114 kJ/mol  ([1,5] shift of a group)
  C=C1CSCC=C(OC)O1   energy change 76 kJ/mol
  COC1=C=CSCC(C)O1   energy change 172 kJ/mol